Calculated reaction path (gas phase, no zero-point energy; from a machine-learned potential, ±0.3 kcal/mol)

CC(O)C1=C(O)C1 → C/C=C1\CC1=O.O (loss of water)

Reactant (Å):
C 1.31 1.37 0.35
C 0.14 0.53 0.85
O 0.57 -0.44 1.81
C -0.50 -0.22 -0.24
C -0.85 -1.31 -0.83
O -0.93 -2.64 -0.89
C -1.19 -0.10 -1.61
H 1.76 1.93 1.18
H 0.97 2.09 -0.39
H 2.06 0.73 -0.09
H -0.60 1.20 1.31
H 0.95 0.03 2.55
H -0.51 -2.99 -0.10
H -0.60 0.16 -2.49
H -2.22 0.24 -1.65

Transition state (Å), 34.0 kcal/mol above it:
C 1.01 1.46 0.39
C -0.11 0.53 0.72
O 0.77 -0.96 1.16
C -1.03 0.17 -0.29
C -1.10 -1.12 -0.71
O -0.70 -2.25 -0.28
C -0.89 -0.19 -1.82
H 1.75 1.50 1.19
H 0.59 2.46 0.24
H 1.50 1.15 -0.53
H -0.55 0.68 1.70
H 0.67 -1.10 2.10
H 0.12 -1.71 0.63
H 0.07 -0.24 -2.33
H -1.72 0.17 -2.42

Product (Å), at -8.8 kcal/mol:
C 0.62 2.29 0.02
C 0.29 0.89 0.39
O -0.20 -1.70 2.29
C -0.05 -0.06 -0.49
C -0.44 -1.38 -0.79
O -0.71 -2.50 -0.44
C -0.30 -0.42 -1.94
H 1.61 2.56 0.39
H -0.09 2.98 0.48
H 0.60 2.43 -1.06
H 0.32 0.59 1.43
H -0.22 -2.35 2.99
H -0.42 -2.19 1.49
H 0.56 -0.54 -2.60
H -1.20 -0.06 -2.42

Changing bonds at start, saddle and product (Å; atoms numbered as listed): C2–O3 1.43, 1.78, 3.25; O6–H13 0.96, 1.34, 1.97; O3–H13 3.36, 1.12, 0.97